Computed reactions, easiest found (gas phase, no zero-point energy; products apart; closed-shell steps only; from a machine-learned potential)

O=C1SCC1(F)Cl
  O=C(Cl)C1(F)CS1   barrier 56.8 ± 0.5 kcal/mol   ΔE 6.6 ± 0.5 kcal/mol
  C=C(F)Cl.O=C=S   barrier 57.1 ± 0.5 kcal/mol   ΔE -1.3 ± 0.5 kcal/mol  (retro-[2+2] cycloaddition)
  O=C1SC1(F)CCl   barrier 61.0 ± 0.5 kcal/mol   ΔE 14.9 ± 0.5 kcal/mol
  [O+]#CC(F)(Cl)C[S-]   barrier 68.0 ± 2.1 kcal/mol   ΔE 61.2 ± 2.1 kcal/mol  (ring opening)
  O=C(F)C1(Cl)CS1   barrier 68.3 ± 0.5 kcal/mol   ΔE -0.1 ± 0.5 kcal/mol
  Cl.O=C1SC=C1F   barrier 71.2 ± 0.5 kcal/mol   ΔE 28.0 ± 0.5 kcal/mol  (loss of hydrogen chloride)
  F.O=C1SC=C1Cl   barrier 75.5 ± 0.5 kcal/mol   ΔE 19.7 ± 0.5 kcal/mol  (loss of hydrogen fluoride)
  O=C1SC1(Cl)CF   barrier 75.9 ± 0.5 kcal/mol   ΔE 16.7 ± 0.5 kcal/mol

---

O=C(O)C1(Cl)CO1
  O=C1OC1(Cl)CO   barrier 37.4 ± 0.5 kcal/mol   ΔE 11.8 ± 0.5 kcal/mol
  O=C(O)C(=O)CCl   barrier 45.3 ± 0.5 kcal/mol   ΔE -23.1 ± 0.5 kcal/mol
  O=CC(Cl)C(=O)O   barrier 53.8 ± 2.1 kcal/mol   ΔE -19.0 ± 0.5 kcal/mol
  O[C@@]12OC[C@]1(Cl)O2   barrier 69.8 ± 0.5 kcal/mol   ΔE 36.2 ± 0.5 kcal/mol
  ClC1CO1.O=C=O   barrier 74.3 ± 0.5 kcal/mol   ΔE -9.4 ± 0.5 kcal/mol  (loss of carbon dioxide)

---

NC#CS/C=C/N
  NC1=[C-][S+]=CC1N   barrier 39.6 ± 0.5 kcal/mol   ΔE 18.5 ± 0.6 kcal/mol  (ring closure (ring of 5))
  C=CN.N=C=C=S   barrier 58.0 ± 0.5 kcal/mol   ΔE 25.4 ± 2.1 kcal/mol
  N=CC1S/C1=C\N   barrier 58.5 ± 0.5 kcal/mol   ΔE -14.7 ± 0.5 kcal/mol
  C#CN.NC=C=S   barrier 61.9 ± 0.5 kcal/mol   ΔE 32.1 ± 0.5 kcal/mol